Computed reactions and barriers (gas phase, electronic energies; relative to the pair in contact; products in contact; ±3 kJ/mol)

C=C[CH2:1]S(=O)(=O)Cl.C=[N+]([O-])[O-:2] → C=C[CH:1]=S(=O)([O-])Cl.C=[N+]([O-])[OH:2] (hydrogen transfer between molecules): broken C1–H3; formed H3–O2; reaction energy -2 kJ/mol, Ea = 28 kJ/mol

C=[CH:1]CS(=O)(=O)Cl.[O-][N+]([O-])=[CH2:2] → C=[C-:1]CS(=O)(=O)Cl.O=[N+]([O-])[CH3:2] (hydrogen transfer between molecules): broken C1–H3; formed H3–C2; reaction energy 134 kJ/mol, Ea = 150 kJ/mol

O=S(=O)(Cl)CC=[CH2:1].[O-][N+]([O-])=[CH2:2] → O=S(=O)(Cl)CC=[CH-:1].O=[N+]([O-])[CH3:2] (hydrogen transfer between molecules): broken C1–H3; formed H3–C2; reaction energy 147 kJ/mol, Ea = 154 kJ/mol